[1,3] hydrogen shift, calculated reaction energy and barrier (gas phase, electronic energies; closed-shell steps only; from a machine-learned potential, ±0.03 eV)

reaction energy, barrier in eV
Nc1ccc(CS(N)(=O)=O)cc1 → N=S(=O)(O)Cc1ccc(N)cc1: 1.06, 2.08
CN(C[SiH3])C(C)(C)CN → C[NH+](C[SiH2-])C(C)(C)CN: 1.53, 2.15
C=C1CCCC1=S → C=C1CCC=C1S: 0.06, 2.64
CN[C@]1(C)CN[C@@](N)(F)[SiH2]O1 → CN[C@]1(C)CN[C@@]([NH3+])(F)[SiH-]O1: 2.40, 3.07
CO[C@H](C(C)=O)[C@H](C)SC → CO/C(=C(\C)O)C(C)SC: 0.39, 3.12
CN1CCC1C(=O)O → CN1CCC1=C(O)O: 1.35, 3.44